Isomers, calculated energies in kJ/mol (gas phase, no zero-point energy; best shapes found; ±3 kJ/mol)

isomer,energy
C=CC(OC#N)OC(C)=O,0
CC(=O)OC/C=C/OC#N,10
C=C1O[C@@H](OC#N)[C@@H](C)O1,46
C=CC(OC#N)OC(=C)O,111

isomer,energy
C[C@@]12CN[C@@](C)(O1)[SiH2]C=N2,0
C=C1OC(C)(CN)N=C[SiH2]1,59
C/C(CN)=N/C1CC(=O)[SiH2]1,92
C[C@@]12CNC[C@H](O1)[SiH2]C=N2,154

isomer,energy
COC1CCNCCO1,0
C=N[C@@H](C)O[C@@H](C)OC,32
C=N[C@@H](C)O[C@H](C)OC,34
C=NCCOC(C)OC,59
[CH2-][NH+]1CCOC1(C)OC,242

isomer,energy
C=C/C=C(Cl)\C(Cl)=C(/F)Br,0
FC1(Br)C(Cl)=C(Cl)C12CC2,27
F/C(Br)=C(/Cl)C(Cl)=C1CC1,79
FC(Br)/C(Cl)=C(/Cl)C1=CC1,122